Lowest calculated barriers found (electronic energies, gas phase; reactants and products apart; closed-shell steps only; from a machine-learned potential, ±3 kJ/mol)

C=C=CN(C)C(C)(C)OC

| product | barrier (kJ/mol) | reaction energy (kJ/mol) | kind |
|---|---|---|---|
| C=C(C)/C=N/C.CC(C)=O | 322 | -109 | loss of acetone |

C=CNP.CCC1C2=C1C2

| product | barrier (kJ/mol) | reaction energy (kJ/mol) | kind |
|---|---|---|---|
| C=C[NH+](P)C12C[C-]1C2CC | 58 | 33 | addition |

C=C1NNP1C.CC(Cl)=C=S

| product | barrier (kJ/mol) | reaction energy (kJ/mol) | kind |
|---|---|---|---|
| CP1NN=C1CC(C)(Cl)C=S | 138 | -177 | addition |

C1=C[C@@H]2C[C@H]1O2.N#C/C(N)=C/Cl

| product | barrier (kJ/mol) | reaction energy (kJ/mol) | kind |
|---|---|---|---|
| N#C/C(=C/Cl)N[C@H]1C[C@H]2C[C@@H]1O2 | 223 | -140 | addition |